Computed reactions and their energies (gas phase, no zero-point energy; products apart; closed-shell steps only; from a machine-learned potential, ±2 kJ/mol)

C/C(=C/[CH3:1])[CH:2](CCl)[OH:3]>>C/C(C=[CH2:1])=[CH:2]\CCl.[OH2:3]
broken C1-H4, C2-O3; formed O3-H4
reaction energy 49 kJ/mol

C/C(=C/[CH3:1])[CH:2](CCl)[OH:3]>>C/C(C=[CH2:1])=[CH:2]/CCl.[OH2:3]
broken C1-H4, C2-O3; formed O3-H4
reaction energy 51 kJ/mol